Lowest calculated barriers found (gas phase, electronic energies; closed-shell steps only; machine-learned potential)

{
 "reactant": "COC(=O)C/N=C/B(O)O",
 "reactions_kcal_mol": [
  {
   "product": "O=C1C[NH+](C=[B-](O)O)CO1",
   "barrier": 64.2,
   "reaction_energy": 34.1,
   "error": 2.1
  },
  {
   "product": "CO/C(O)=C\\N=C\\B(O)O",
   "barrier": 67.0,
   "reaction_energy": 21.7,
   "error": 0.7,
   "type": "[1,3] hydrogen shift"
  },
  {
   "product": "CO[C@@H]1C=N[C@H](B(O)O)O1",
   "barrier": 72.2,
   "reaction_energy": 14.2,
   "error": 0.7
  }
 ]
}